Computed reactions and their energies (gas phase, electronic energies; relative to the pair in contact; products in contact; from a machine-learned potential)

**Fc1ccc(C2CS2)cc1.[C-]#N**
* N#CCC([S-])c1ccc(F)cc1, ΔE = -26.3 ± 0.8 kcal/mol
* N#CC(C[S-])c1ccc(F)cc1, ΔE = -21.4 ± 0.8 kcal/mol
* N#CC1(F)C=CC(=CC[S-])C=C1, ΔE = 6.8 ± 0.8 kcal/mol
* N#C[C@H]1C=C([C@H]2CS2)[CH-]C=C1F, ΔE = 28.9 ± 0.9 kcal/mol  (addition)
* N#CC1(C2CS2)C=C[C-](F)C=C1, ΔE = 29.4 ± 0.9 kcal/mol  (addition)

---

**CC#CC1CS1.[C-]#N**
* CC#CC(C#N)C[S-], ΔE = -21.8 ± 0.6 kcal/mol
* C/C(C#N)=[C-]/C1CS1, ΔE = -6.7 ± 0.6 kcal/mol  (addition)
* C/[C-]=C(\C#N)C1CS1, ΔE = -4.0 ± 0.6 kcal/mol  (addition)
* C#N.C=C=C=CC[S-], ΔE = 8.7 ± 0.6 kcal/mol

---

**C#CC1CS1.[C-]#N**
* C#CC([S-])CC#N, ΔE = -29.6 ± 0.5 kcal/mol
* C#CC(C#N)C[S-], ΔE = -22.5 ± 0.5 kcal/mol
* N#C/C=[C-]\C1CS1, ΔE = -8.9 ± 0.5 kcal/mol  (addition)
* [CH-]=C(C#N)C1CS1, ΔE = -6.5 ± 0.5 kcal/mol  (addition)

---

**COC(=O)C1CS1.[C-]#N**
* CO[C@]([O-])(C#N)[C@H]1CS1, ΔE = 5.0 ± 0.6 kcal/mol  (addition)
* COC(=O)C(C#N)C[S-], ΔE = -24.3 ± 0.7 kcal/mol
* COC(=O)C([S-])CC#N, ΔE = -31.9 ± 0.6 kcal/mol
* C#N.CO/C([O-])=C1/CS1, ΔE = 15.4 ± 0.7 kcal/mol  (hydrogen transfer between molecules)

---

**C1O[C@H]1[C@H]1CS1.[C-]#N**
* N#CC[C@@H]([S-])[C@H]1CO1, ΔE = -27.7 ± 0.6 kcal/mol
* N#C[C@@H](C[S-])[C@H]1CO1, ΔE = -25.3 ± 0.6 kcal/mol

---

**O=CC1CS1.[C-]#N**
* N#C[C@H]([O-])[C@H]1CS1, ΔE = -1.5 ± 0.5 kcal/mol  (addition)
* N#CCC([S-])C=O, ΔE = -33.4 ± 0.5 kcal/mol
* N#CC(C=O)C[S-], ΔE = -24.6 ± 0.5 kcal/mol

---

**ClCC1CS1.[C-]#N**
* N#CCC([S-])CCl, ΔE = -31.0 ± 0.5 kcal/mol
* N#CC(C[S-])CCl, ΔE = -26.5 ± 0.5 kcal/mol
* N#CCC1CS1.[Cl-], ΔE = -37.8 ± 0.5 kcal/mol  (substitution at carbon)
* C#N.[S-]C/C=C\Cl, ΔE = 5.2 ± 0.5 kcal/mol
* C=S.N#C[CH-]CCl, ΔE = 9.1 ± 0.5 kcal/mol
* [CH2-]SC(C#N)CCl, ΔE = 9.1 ± 0.5 kcal/mol

---

**C1CS1.[C-]#N**
* N#CCC[S-], ΔE = -29.7 ± 0.3 kcal/mol
* C=C.N#C[S-], ΔE = -28.9 ± 0.4 kcal/mol
* C#N.C=C[S-], ΔE = -15.7 ± 0.4 kcal/mol